Calculated reactions, lowest barriers found (gas phase, no zero-point energy; products apart, ions in contact)

O[C@@]12CNC[C@](F)(S)N1O2
→ OC1(OS)CNCC(F)=N1: ΔE = -32.5 ± 0.7 kcal/mol; activation energy 37.1 ± 2.2 kcal/mol
→ C=[NH+]C/C(F)=N\C(=O)O.[SH-]: ΔE = +14.7 ± 2.1 kcal/mol; activation energy 42.6 ± 2.1 kcal/mol
→ O=C1CNCC(F)(S)NO1: ΔE = -14.5 ± 0.7 kcal/mol; activation energy 45.9 ± 0.7 kcal/mol
→ F.OC12CNCC(=S)N1O2: ΔE = +12.2 ± 0.7 kcal/mol; activation energy 46.9 ± 0.7 kcal/mol  (loss of hydrogen fluoride)
→ OC1=CNCC(F)(S)N1O: ΔE = -0.2 ± 0.7 kcal/mol; activation energy 58.5 ± 0.8 kcal/mol